Calculated reactions, lowest barriers found (gas phase, no zero-point energy; relative to separate molecules; closed-shell steps only; machine-learned potential)

reaction, barrier, reaction energy (eV)
O=C(O)C1CS1.c1c[nH]cn1>>O=C(O[C@@H]1CN=CN1)[C@H]1CS1,1.47 ± 0.03,0.03 ± 0.03
O=C(O)C1CS1.c1c[nH]cn1>>O=C(O[C@@H]1CNC=N1)[C@H]1CS1,1.57 ± 0.03,0.16 ± 0.03
O=C(O)C1CS1.c1c[nH]cn1>>OC(O)(C1CS1)n1ccnc1,2.21 ± 0.03,0.03 ± 0.03
C=CC(=C)C.c1csc(C2CS2)c1>>CC1=CC[C@@H]2SC([C@@H]3CS3)=C[C@@H]2C1,1.29 ± 0.04,-1.00 ± 0.04
C=CC(=C)C.c1csc(C2CS2)c1>>CC1=CC[C@@H]2C=CS[C@]2([C@@H]2CS2)C1,1.47 ± 0.04,-0.97 ± 0.04
C=CC(=C)C.C=CC1CS1>>CC1=CCC[C@@H]([C@H]2CS2)C1,1.03 ± 0.03,-1.92 ± 0.03
C=CC(=C)C.C=CC1CS1>>C=C=C(C)C[C@@H](C)[C@H]1CS1,2.06 ± 0.03,-0.46 ± 0.03
C=CC(=C)C.CC(=O)OC1CS1>>CC1=CC[C@@](C)(O[C@H]2CS2)OC1,1.73 ± 0.04,-0.45 ± 0.04
C=CC(=C)C.CC(=O)OC1CS1>>C=C(O[C@@H]1CS1)O[C@H](C)C(=C)C,2.05 ± 0.04,0.45 ± 0.04
C=CC(=C)C.CC(=O)OC1CS1>>CC(=O)OC1CCC=C(C)CS1,2.24 ± 0.04,-1.66 ± 0.04
C=CC(=C)C.CC(=O)OC1CS1>>CC(=O)OC1(CC=C(C)C)CS1,2.45 ± 0.04,-1.15 ± 0.04
C=CC(=C)C.FC(F)(F)C1CS1>>CC(C)=CC[C@@H]1S[C@H]1C(F)(F)F,2.37 ± 0.04,-1.06 ± 0.04
C=CC(=C)C.FC(F)(F)C1CS1>>CC1=CCSCC(C(F)(F)F)C1,2.45 ± 0.09,-1.68 ± 0.04
C=CC(=C)C.FC(F)(F)C1CS1>>C=CC(=C)CSC(C)C(F)(F)F,3.05 ± 0.09,-0.87 ± 0.04
C=CC(=C)C.CN(C)C1CS1>>C=CC(C)(C)C1(N(C)C)CS1,2.25 ± 0.09,-0.74 ± 0.03
C=CC(=C)C.CN(C)C1CS1>>C/C=C(/C)CCN(C)C1CS1,2.32 ± 0.09,-0.90 ± 0.03
C#CC1CS1.C=CC(=C)C>>CC1=CCC=C(C2CS2)C1,1.05 ± 0.03,-2.69 ± 0.03
C#CC1CS1.C=CC(=C)C>>C=CC(=C)C/C=C/C1CS1,1.40 ± 0.03,-1.67 ± 0.03
C#CC1CS1.C=CC(=C)C>>C=C=C(C)C/C=C/C1CS1,1.70 ± 0.03,-1.11 ± 0.03
C#CC1CS1.C=CC(=C)C>>C#C[C@@H]1S[C@H]1C/C(C)=C\C,2.46 ± 0.09,-1.04 ± 0.03
C=CC(=C)C.OCC1CS1>>C/C=C(/C)CC1(CO)CS1,2.41 ± 0.09,-1.00 ± 0.03
C=CC(=C)C.OCC1CS1>>CC1=CCC(CO)CSC1,2.51 ± 0.03,-1.44 ± 0.03
C=CC(=C)C.OCC1CS1>>C/C=C(/C)C[C@@H]1S[C@@H]1CO,2.60 ± 0.03,-0.93 ± 0.03
C=CC(=C)C.FCC1CS1>>C=CC(C)(C)[S+]1[CH-]C1CF,2.17 ± 0.03,1.61 ± 0.03
C=CC(=C)C.FCC1CS1>>CC(C)=CCSC/C=C\F,2.39 ± 0.09,-0.79 ± 0.03
C=CC(=C)C.FCC1CS1>>C=C[C@@]1(C)C[C@H](CF)CS1,2.52 ± 0.09,-1.55 ± 0.03
C=CC(=C)C.N#CCC1CS1>>CC1=CCN=C(CC2CS2)C1,1.28 ± 0.03,-1.04 ± 0.03
C=CC(=C)C.N#CCC1CS1>>CC1=CCC(CC2CS2)=NC1,1.36 ± 0.03,-1.03 ± 0.03
C=CC(=C)C.N#CCC1CS1>>C/C=C(/C)C[C@@H](C#N)[C@H]1CS1,2.01 ± 0.09,-0.94 ± 0.03
C=CC(=C)C.N#CCC1CS1>>C=C(C)CC[C@@H](C#N)[C@@H]1CS1,3.35 ± 0.03,-0.99 ± 0.03
C=CC(=C)C.CCC1CS1>>C=CC(C)(C)[C@@H](C)[C@H]1CS1,3.93 ± 0.03,-0.76 ± 0.03
CS.N#CC1CS1>>CSC(=N)C1CS1,2.09 ± 0.02,-0.64 ± 0.02
CS.N#CC1CS1>>C[SH+]C(C#N)C[S-],2.15 ± 0.09,1.19 ± 0.02